Computed reactions and their energies (gas phase, electronic energies; products apart; closed-shell steps only)

reaction, reaction energy (kJ/mol)
N[C@H]1[C@H]2O[C@@H](O)[C@@H]12 >> [NH3+][C@@H]1[CH-][C@@H]1OC=O  149 ± 2
N[C@H]1[C@H]2O[C@@H](O)[C@@H]12 >> N/C=C\[C@H]1O[C@H]1O  -62 ± 2
C/C=C\C(C)=C=N >> C=C/C=C(/C)C=N  -44 ± 2
C/C=C\C(C)=C=N >> CC1=CC(C)C1=N  -21 ± 2
C/C=C\C(C)=C=N >> CC/C=C(/C)C#N  -117 ± 2
C/C=C\C(C)=C=N >> C/C=C\C1(C)C=N1  78 ± 2
C/C=C\C(C)=C=N >> CC/C=C(\C)C#N  -111 ± 2
CCC(=O)/N=C1/CN1 >> CC/C(O)=N/C1=NC1  3 ± 2
CCC(=O)/N=C1/CN1 >> C=C.O=C=NC1CN1  52 ± 2
CCC(=O)/N=C1/CN1 >> CCC(=O)/N=C\C=N  -77 ± 2
C=C/C=C(/C)OC(=C)C >> C=C(C)OC1(C)C=CC1  66 ± 2
C=C/C=C(/C)OC(=C)C >> C#CC.C=CCC(C)=O  102 ± 2
C=C/C=C(/C)OC(=C)C >> C=C=C.C=CCC(C)=O  108 ± 2
C=C/C=C(/C)OC(=C)C >> C=CC(C(=C)C)C(C)=O  -49 ± 2
C=C/C=C(/C)OC(=C)C >> C=C=CC(C)=O.C=CC  88 ± 2
NCOC(Br)(CO)C1OCO1 >> C=O.NCOC(Br)(C=O)CO  13 ± 3
NCOC(Br)(CO)C1OCO1 >> NCO[C@]1(CO)OCO[C@@H]1Br  -73 ± 3
NCOC(Br)(CO)C1OCO1 >> NCO.O/C=C(\Br)C1OCO1  62 ± 3
C[O+](CC(=O)O)[B-](F)(F)F >> C[O+]1CC(=O)O[B-]1(F)F.F  71 ± 3
C[O+](CC(=O)O)[B-](F)(F)F >> CF.O=C(O)COB(F)F  84 ± 3
C[O+](CC(=O)O)[B-](F)(F)F >> C=C(O)O.C=[O+][B-](F)(F)F  154 ± 3
C[O+](CC(=O)O)[B-](F)(F)F >> C[O+](C=C(O)O)[B-](F)(F)F  97 ± 3
C[O+](CC(=O)O)[B-](F)(F)F >> COC(=O)C[OH+][B-](F)(F)F  -9 ± 3
C[O+](CC(=O)O)[B-](F)(F)F >> C[O+](C)[B-](F)(F)F.O=C=O  -34 ± 3
B[C@H]([SiH3])[C@](F)(CC)CO >> BF.CC/C(=C/[SiH3])CO  -50 ± 3
B[C@H]([SiH3])[C@](F)(CC)CO >> B/C([SiH3])=C(/CC)CO.F  71 ± 3
S/N=C/[C@H]1CO[C@H](Br)S1 >> S=C(Br)OC/C=C\NS  45 ± 3
S/N=C/[C@H]1CO[C@H](Br)S1 >> O=CSC(/C=N/S)CBr  -18 ± 3
S/N=C/[C@H]1CO[C@H](Br)S1 >> SN/C=C1\COC(Br)S1  24 ± 3
S/N=C/[C@H]1CO[C@H](Br)S1 >> S=N/C=C\COC(S)Br  142 ± 9
S/N=C/[C@H]1CO[C@H](Br)S1 >> C=C(/C=N/S)SC(O)Br  19 ± 3